Isomers, calculated energies in kJ/mol (gas phase, electronic energies; best shapes found; ±2 kJ/mol)

isomer,energy
O=C1NCCCO1,0
O=C1NCCC1O,4
C=CCNC(=O)O,19
OC1=NCCC1O,61
OC1(O)C=CCN1,85
O[C@@]12NCC[C@@H]1O2,147
NCCC1OC1=O,167

---

isomer,energy
CC#CCCC(C)C=O,0
CC=C=CCC(C)C=O,11
CC#C[C@@H]1C[C@H](C)CO1,16

---

isomer,energy
Br[C@]12C[C@H]1CCS2,0
C/C=C/CC(=S)Br,11
C[C@@H]1S[C@@]2(Br)C[C@@H]12,61
C[C@H](S)[C@@H]1C=C1Br,168

---

isomer,energy
CC(O)/N=C/C(=N)C(C)C,0
CC(O)N=C=C(N)C(C)C,74
CC(C)=C([NH3+])/[C-]=N\C(C)O,336

---

isomer,energy
CN[C@@]1(C)CN(C)[Si@H](C)C1,0
C=C(CN(C)[SiH](C)C)NC,29
C/N=C(/C)C[SiH](C)N(C)C,32
C/N=C(/C)CN(C)[SiH](C)C,34
C=NCC(C)(C[SiH2]C)NC,142
C[NH2+][C@@]1(C)[CH-]N(C)[Si@H](C)C1,301

---

isomer,energy
N[C@@H]1CS[C@H](N=O)[C@@]1(O)F,0
N[C@@H]1CO[C@@]1(F)[C@H](S)N=O,122
N[C@@H]1CO[C@@]1(F)[C@H]([S-])[NH+]=O,172